Computed reactions, easiest found (gas phase, no zero-point energy; reactants and products apart; closed-shell steps only)

**C=N[C@@](C)(Cl)[C@H](C)CBr**
  C=NC(=C)C(C)CBr.Cl   ΔE = 82 ± 3 kJ/mol   Ea = 148 ± 3 kJ/mol
  C=N/C(C)=C(/C)CBr.Cl   ΔE = 73 ± 3 kJ/mol   Ea = 155 ± 3 kJ/mol
  C/N=C(/C)Cl.C=CCBr   ΔE = 87 ± 3 kJ/mol   Ea = 235 ± 3 kJ/mol
  C/C=C\Br.C/N=C(/C)Cl   ΔE = 83 ± 3 kJ/mol   Ea = 237 ± 3 kJ/mol
  C=NC(C)(C)C(Cl)CBr   ΔE = 24 ± 3 kJ/mol   Ea = 267 ± 3 kJ/mol
  C=NC(C)(Cl)C(C)(C)Br   ΔE = -1 ± 3 kJ/mol   Ea = 272 ± 3 kJ/mol

**C1OOP2OC12.CC(C)(Br)C#N**
  CC(C)(C#N)OC1COOP1Br   ΔE = -106 ± 4 kJ/mol   Ea = 243 ± 9 kJ/mol

**C#CC(O)(CO)C(C)C**
  C=C1OC1(CO)C(C)C   ΔE = 7 ± 2 kJ/mol   Ea = 316 ± 2 kJ/mol
  C#C.CC(C)C(=O)CO   ΔE = 49 ± 2 kJ/mol   Ea = 317 ± 2 kJ/mol
  C=C1OCC1(O)C(C)C   ΔE = -39 ± 2 kJ/mol   Ea = 320 ± 2 kJ/mol
  C#CC(=O)CO.CCC   ΔE = 58 ± 2 kJ/mol   Ea = 372 ± 2 kJ/mol
  C#C[C@@H](C)[C@](C)(O)CO   ΔE = -13 ± 2 kJ/mol   Ea = 432 ± 2 kJ/mol